[R]C(C)Cl with hydroxide (hydrogen transfer between molecules): computed barriers for 6 substituents R (gas phase, electronic energies; relative to the pair in contact; products in contact; lowest routes found; ±2 kJ/mol)

R = difluoromethyl: CC(Cl)C(F)F.[OH-] → C[C-](Cl)C(F)F.O

R,barrier relative to R = H / kJ/mol,reaction energy / kJ/mol
fluoromethyl,-10,10
H,0,30
4-chlorophenyl,-5,-9
4-pyridyl,-12,-30
difluoromethyl,-29,-13
methylsulfinyl,-27,-23
(R = H: 33 kJ/mol)